Loss of hydrogen cyanide, calculated (gas phase, no zero-point energy; products apart; closed-shell steps only; from a machine-learned potential, ±0.6 kcal/mol)

(reaction energy; kcal/mol)
C=CN(N=C)[Si](C)(C)Br | C#N.C/C=N/[Si](C)(C)Br | -18.0
C=NN(/C=C/C)CC | C#N.C/C=C/NCC | -13.3
C=NO[C@@H](Br)[C@@H](C)F | C#N.C[C@@H](F)[C@@H](O)Br | -26.6
N#C[C@@H]1[C@@H]2NN12 | C#N.N#CC=N | -44.0
C/C=C(\CC=N)NC | C#N.C=C(CC)NC | 8.8
C=NCC(=N)C(C)S | C#N.C=C(N)C(C)S | 3.4